[3,3] sigmatropic shift: 6 computed examples (gas phase, no zero-point energy; closed-shell steps only; from a machine-learned potential, ±0.6 kcal/mol)

reaction energy, barrier in kcal/mol
C=C1OC(C(=C)C)COC1=O | C/C1=C/COC(=O)C(=O)CC1 | -9.3 | 35.5
C=CN(CC)CN=C | C=NCC/C=N\CC | -2.9 | 46.2
O=C=C=C=NC1CC1=O | N#CC(=C=O)OC1=CC1 | 21.4 | 59.4
C=NCC(C)(S)C(=C)F | C=NCC/C(F)=C(/C)S | -2.0 | 30.1
C=C/C(=N\C[SiH3])OC(N)=O | NC(=O)OCC=C=NC[SiH3] | 10.8 | 44.7
BN(N)C(C#CO)CC(=C)F | BN(N)C=C=C(O)CC(=C)F | -12.6 | 29.1